Computed reactions, easiest found (gas phase, electronic energies; relative to separate molecules; products apart, ions in contact)

# NC(N)C(=O)Br.S=C1C=CCO1

| product | barrier (kJ/mol) | reaction energy (kJ/mol) | kind |
|---|---|---|---|
| N[C@@H](N[C@@]1(S)C=CCO1)C(=O)Br | 135 ± 4 | -3 ± 4 | addition |
| NC(N)[C@@](O)(Br)[C@@H]1C=COC1=S | 162 ± 4 | -46 ± 4 | addition |
| NC(N)[C@@]1(Br)O[C@@H]2C=C(OC2)S1 | 203 ± 4 | 186 ± 4 | [4+2] cycloaddition |
| NC(NSC1=CCCO1)C(=O)Br | 325 ± 4 | 20 ± 4 | addition |

# C[C@@]1(C=C=O)CC[C@H](N)C1

| product | barrier (kJ/mol) | reaction energy (kJ/mol) | kind |
|---|---|---|---|
| C[C@@]12CC[C@@H](C1)NC(=O)C2 | 196 ± 3 | -159 ± 3 |  |
| C#CO.CC1=CCC(N)C1 | 303 ± 3 | 223 ± 3 |  |
| CC1(C=C=O)CC=CC1.N | 304 ± 3 | 58 ± 3 | loss of ammonia |
| C[C@@]12CC(=O)[C@@H](C1)[C@H](N)C2 | 332 ± 3 | -86 ± 3 |  |
| C=C1CCC(N)C1.C=C=O | 344 ± 3 | 94 ± 3 | loss of ketene |
| C=C=O.CC1=CCC(N)C1 | 351 ± 3 | 83 ± 3 | loss of ketene |
| C[C@@]1(C#CO)CC[C@H](N)C1 | 385 ± 3 | 130 ± 3 |  |
| CC(C)(C=C=O)CCC=N | 405 ± 3 | 46 ± 3 |  |
| CCC(C)(C=C=O)CC=N | 419 ± 3 | 45 ± 3 |  |

# C#CC(N)P(C)N

| product | barrier (kJ/mol) | reaction energy (kJ/mol) | kind |
|---|---|---|---|
| C=C=CN.CP=N | 145 ± 2 | 123 ± 2 |  |
| C=C=CN.C=PN | 184 ± 2 | 102 ± 2 |  |
| C#C.CP(N)C=N | 276 ± 2 | 95 ± 2 | loss of acetylene |
| C#CC=N.CPN | 367 ± 2 | 108 ± 2 |  |

# CCC(Cl)/N=N/C

| product | barrier (kJ/mol) | reaction energy (kJ/mol) | kind |
|---|---|---|---|
| C=C.CN/N=C/Cl | 229 ± 2 | 125 ± 2 | loss of ethylene |
| C[NH+]1CCC=N1.[Cl-] | 233 ± 9 | 47 ± 2 | loss of chloride |
| C/C=C\N=N\C.Cl | 234 ± 2 | 71 ± 2 | loss of hydrogen chloride |
| C/C=C/N=N/C.Cl | 249 ± 2 | 68 ± 2 | loss of hydrogen chloride |
| CC/C(Cl)=N\NC | 274 ± 2 | 1 ± 2 | [1,3] hydrogen shift |